Calculated reactions, lowest barriers found (gas phase, no zero-point energy; relative to separate molecules; products apart, ions in contact; closed-shell steps only; machine-learned potential)

Reactions of CC1(F)CC(=O)CC=C1S

| product | barrier (kcal/mol) | reaction energy (kcal/mol) |
|---|---|---|
| CC1=CC(=O)CC=C1S.F | 53.6 ± 0.7 | +9.7 ± 0.7 |
| CC1=C(S)C=CC(=O)C1.F | 54.7 ± 0.7 | +9.9 ± 0.7 |
| CC1(F)CC(=O)CCC1=S | 60.9 ± 0.7 | +0.5 ± 0.7 |
| CC1(F)CC(O)=CC=C1S | 68.2 ± 0.7 | +7.7 ± 0.7 |
| C=C(O)C/C=C(/S)C(=C)F | 69.7 ± 0.7 | +35.8 ± 0.7 |
| CC(C)(F)/C(S)=C\C=C=O | 88.6 ± 0.7 | +25.7 ± 0.7 |
| C/C=C(/S)C(C)(F)C=C=O | 94.3 ± 0.7 | +29.1 ± 0.7 |

* * *

Reactions of CC(C)=[N+](C)C

| product | barrier (kcal/mol) | reaction energy (kcal/mol) |
|---|---|---|
| C[NH+]1CC1(C)C | 80.8 ± 0.4 | +15.5 ± 0.4 |
| C=[N+](C)C(C)C | 85.6 ± 0.5 | +9.9 ± 0.4 |

* * *

Reactions of C=C(NCC)C(N)Cl

| product | barrier (kcal/mol) | reaction energy (kcal/mol) |
|---|---|---|
| C=C(C=N)NCC.Cl | 22.7 ± 0.6 | +13.6 ± 0.6 |
| C=C.CC(=N)C(N)Cl | 61.5 ± 0.6 | +18.2 ± 0.6 |
| CC/N=C(/C)C(N)Cl | 67.3 ± 0.6 | -0.2 ± 0.6 |
| C=C.C=C(N)C(N)Cl | 84.2 ± 0.6 | +24.4 ± 0.6 |
| C.C=NC(=C)C(N)Cl | 107.5 ± 0.6 | +22.3 ± 0.6 |

* * *

Reactions of CC1=C(C(C)N)CNC1

| product | barrier (kcal/mol) | reaction energy (kcal/mol) |
|---|---|---|
| C=C1CNC/C1=C\C.N | 55.5 ± 0.7 | +15.9 ± 0.6 |
| C[C@@H](N)[C@@H]1[C@@H]2NC[C@]12C | 73.4 ± 0.7 | +30.9 ± 0.6 |
| C[C@@H]1[C@@H]2NC[C@]12[C@@H](C)N | 76.2 ± 2.1 | +30.0 ± 0.6 |
| CC1=C(C(C)N)[CH-][NH2+]C1 | 77.5 ± 0.6 | +49.2 ± 0.6 |
| C[C@@H]1CNC[C@@]12N[C@H]2C | 84.9 ± 0.6 | +12.5 ± 0.6 |

* * *

Reactions of C=CC(C)SCS

| product | barrier (kcal/mol) | reaction energy (kcal/mol) |
|---|---|---|
| C/C=C/C.S=CS | 39.7 ± 0.5 | +15.9 ± 0.5 |
| C=CC(C)S.C=S | 43.5 ± 0.5 | +27.3 ± 0.5 |
| C[C@@H]1SCS[C@H]1C | 49.4 ± 0.5 | -19.6 ± 0.5 |
| C/C=C/CS.C=S | 50.8 ± 0.5 | +26.4 ± 0.5 |
| CC1CCSCS1 | 58.3 ± 2.1 | -19.2 ± 0.5 |

* * *

Reactions of CNC(Br)(SCl)C(=N)Cl

| product | barrier (kcal/mol) | reaction energy (kcal/mol) |
|---|---|---|
| Br.C/N=C(\SCl)C(=N)Cl | 24.3 ± 0.6 | +17.3 ± 0.7 |
| CNC(Br)(C#N)SCl.Cl | 52.3 ± 0.7 | +8.6 ± 0.6 |
| C=N.N/C(Cl)=C(/Br)SCl | 69.8 ± 0.7 | +24.7 ± 0.6 |

* * *

Reactions of CC1C=NC=N1.CCOC1=CN1

| product | barrier (kcal/mol) | reaction energy (kcal/mol) |
|---|---|---|
| CC1C=NC=N1.CCOC1=NC1 | 19.6 ± 0.9 | -39.0 ± 0.8 |

* * *

Reactions of C=C=C(Br)C(P)(Cl)OCC

| product | barrier (kcal/mol) | reaction energy (kcal/mol) |
|---|---|---|
| C=C=C(Br)C(=P)OCC.Cl | 35.7 ± 0.7 | +9.4 ± 0.7 |
| C#C/C(Br)=C(\P)OCC.Cl | 37.5 ± 0.7 | +16.7 ± 0.7 |
| C=C=C(Br)C(=P)Cl.CCO | 56.8 ± 0.7 | +15.2 ± 0.7 |
| C=C1C(Br)=C(P)[O+]1CC.[Cl-] | 62.0 ± 0.7 | +53.1 ± 0.7 |
| C=C=C(Br)C(=O)P.CCCl | 70.3 ± 0.7 | +0.9 ± 0.7 |
| CCOC1(Cl)PCC=C1Br | 82.7 ± 0.7 | -37.4 ± 0.7 |